Computed reactions, easiest found (electronic energies, gas phase; relative to separate molecules; products apart, ions in contact; closed-shell steps only; from a machine-learned potential)

CC1(CC#N)OCCO1
  C/C(=C\C#N)OCCO   barrier 60.6 ± 0.6 kcal/mol   reaction energy 10.3 ± 0.6 kcal/mol
  C/C(=C/C#N)OCCO   barrier 62.1 ± 0.6 kcal/mol   reaction energy 12.3 ± 0.6 kcal/mol
  C=C1OCCO1.C=C=N   barrier 66.8 ± 0.7 kcal/mol   reaction energy 50.1 ± 0.6 kcal/mol
  C=C(CC#N)OCCO   barrier 69.7 ± 0.6 kcal/mol   reaction energy 17.2 ± 0.6 kcal/mol
  CC(=O)CC#N.CC=O   barrier 82.2 ± 0.6 kcal/mol   reaction energy 7.7 ± 0.6 kcal/mol
  CC1(C=C=N)OCCO1   barrier 94.1 ± 0.6 kcal/mol   reaction energy 26.9 ± 0.6 kcal/mol
BCC(C)NF
  BF.CC(C)=N   barrier 10.5 ± 0.5 kcal/mol   reaction energy -70.1 ± 0.4 kcal/mol
  B[C@H]1N[C@@H]1C.F   barrier 45.6 ± 0.4 kcal/mol   reaction energy -21.7 ± 0.4 kcal/mol
  CC(=[NH2+])C[BH2-]F   barrier 51.0 ± 0.4 kcal/mol   reaction energy -77.2 ± 0.4 kcal/mol
  BCC(C)=N.F   barrier 51.1 ± 0.4 kcal/mol   reaction energy -37.0 ± 0.4 kcal/mol
  BC/N=C/C.F   barrier 54.6 ± 0.4 kcal/mol   reaction energy -27.5 ± 0.4 kcal/mol
  BC/C=N/C.F   barrier 56.9 ± 0.4 kcal/mol   reaction energy -28.0 ± 0.4 kcal/mol
C=C(O)/C(=C/N)OC(O)(O)F
  C=C(O)/C(=C/N)OC(=O)O.F   barrier 25.7 ± 0.8 kcal/mol   reaction energy -2.9 ± 0.8 kcal/mol
  C=C(O)C(C=N)OC(=O)O.F   barrier 33.9 ± 0.8 kcal/mol   reaction energy -0.8 ± 0.8 kcal/mol
  C=C(O)C(=O)CN.O=C(O)F   barrier 34.6 ± 0.8 kcal/mol   reaction energy -3.2 ± 0.8 kcal/mol
  C/C(O)=C(/[O-])C=[NH2+].O=C(O)F   barrier 40.8 ± 0.8 kcal/mol   reaction energy 1.6 ± 0.8 kcal/mol
  C=C(O)/C(O)=C/N.O=C(O)F   barrier 42.8 ± 0.8 kcal/mol   reaction energy 2.8 ± 0.8 kcal/mol
  CC(=O)/C(=C/N)OC(O)(O)F   barrier 52.4 ± 0.8 kcal/mol   reaction energy -18.6 ± 0.8 kcal/mol
OCN1C=COC(F)=N1
  C=O.FC1=NNC=CO1   barrier 50.2 ± 0.6 kcal/mol   reaction energy 25.6 ± 0.6 kcal/mol
  N#CF.O=C/C=N/CO   barrier 51.7 ± 0.6 kcal/mol   reaction energy 15.0 ± 0.7 kcal/mol
  C=O.FC1=NN=CCO1   barrier 52.5 ± 0.6 kcal/mol   reaction energy 20.3 ± 0.6 kcal/mol
CCN(O)CC(C)(N)C(C)=N
  C/C=N/CC(C)(N)C(C)=N.O   barrier 62.4 ± 0.8 kcal/mol   reaction energy -25.0 ± 0.8 kcal/mol
  C=C(N)C(C)(N)CN(O)CC   barrier 70.1 ± 0.8 kcal/mol   reaction energy 5.5 ± 0.8 kcal/mol
  C=C(CN(O)CC)C(C)=N.N   barrier 80.5 ± 0.8 kcal/mol   reaction energy 17.3 ± 0.8 kcal/mol
  CC=N.CCN(O)CC(C)=N   barrier 105.8 ± 0.8 kcal/mol   reaction energy 21.4 ± 0.8 kcal/mol
CC(=S)C(=C=C=S)C#N
  N#C/C(C=C=S)=C1/CS1   barrier 46.4 ± 2.1 kcal/mol   reaction energy -3.5 ± 0.6 kcal/mol
  C=C([S-])/C(C#N)=C/C#[S+]   barrier 46.4 ± 2.1 kcal/mol   reaction energy 25.0 ± 2.1 kcal/mol
  C=C(S)C(=C=C=S)C#N   barrier 60.5 ± 2.1 kcal/mol   reaction energy 1.4 ± 0.6 kcal/mol
  C=C=S.N#CC#CC=S   barrier 71.0 ± 0.7 kcal/mol   reaction energy 33.7 ± 0.6 kcal/mol
  C=C=S.N=C=C=C=C=S   barrier 78.4 ± 2.1 kcal/mol   reaction energy 62.3 ± 2.1 kcal/mol
C#CC1=C(N=C)OO1.CCPN
  C#CC1=C([N-]C[PH](=[NH2+])CC)OO1   barrier 29.0 ± 0.8 kcal/mol   reaction energy 0.0 ± 0.8 kcal/mol
  C=C=C1O[O+]=C1N=C.CC[P-]N   barrier 30.1 ± 2.2 kcal/mol   reaction energy 19.3 ± 2.2 kcal/mol
CC(Cl)/C=C(/S)N(C)O
  C/C=C/C(=S)N(C)O.Cl   barrier 25.7 ± 0.6 kcal/mol   reaction energy -2.2 ± 0.7 kcal/mol
  CC(Cl)/C=C(/[S-])[NH+](C)O   barrier 28.9 ± 0.7 kcal/mol   reaction energy 9.0 ± 0.6 kcal/mol
  CC(Cl)CC(=S)N(C)O   barrier 39.1 ± 0.6 kcal/mol   reaction energy -20.8 ± 0.6 kcal/mol
  C=N/C(S)=C\C(C)Cl.O   barrier 65.2 ± 0.6 kcal/mol   reaction energy -22.6 ± 0.6 kcal/mol
N=C1COCO1.OCCC(F)Cl
  N[C@]1(OCC[C@@H](F)Cl)COCO1   barrier 35.5 ± 0.8 kcal/mol   reaction energy -10.4 ± 0.8 kcal/mol
  N=C(COCO)OCCC(F)Cl   barrier 50.4 ± 0.9 kcal/mol   reaction energy -10.0 ± 0.8 kcal/mol
  OCC[C@H](Cl)N[C@]1(F)COCO1   barrier 73.7 ± 0.8 kcal/mol   reaction energy -17.4 ± 0.8 kcal/mol
  N=C(COCO)[C@H](CO)[C@H](F)Cl   barrier 87.2 ± 0.8 kcal/mol   reaction energy -6.9 ± 0.8 kcal/mol
  COCOC(=N)OCCC(F)Cl   barrier 87.6 ± 0.8 kcal/mol   reaction energy -5.6 ± 0.8 kcal/mol
C=CC1(C)OCCO1
  C/C=C(/C)OCC=O   barrier 54.1 ± 0.3 kcal/mol   reaction energy 5.5 ± 0.3 kcal/mol
  C=CC(=C)OCCO   barrier 65.1 ± 0.3 kcal/mol   reaction energy 10.2 ± 0.3 kcal/mol
  C=C=C(C)OCCO   barrier 70.2 ± 0.3 kcal/mol   reaction energy 27.8 ± 0.3 kcal/mol
  C[C@]12C[C@H]1OCCO2   barrier 72.0 ± 0.3 kcal/mol   reaction energy 16.4 ± 0.3 kcal/mol
  C=CC(C)=O.CC=O   barrier 81.3 ± 0.3 kcal/mol   reaction energy 3.9 ± 0.3 kcal/mol
  C=COC(C)(O)C=C   barrier 83.4 ± 0.3 kcal/mol   reaction energy 6.4 ± 0.3 kcal/mol
CC(=C=N)SN(C)C=S
  C/N=C\SC(=N)C(C)=S   barrier 35.1 ± 0.6 kcal/mol   reaction energy -9.4 ± 0.6 kcal/mol
  CC(=S)C#N.CNC=S   barrier 39.8 ± 0.6 kcal/mol   reaction energy -10.0 ± 0.6 kcal/mol
  CC(=S)C=N.CN=C=S   barrier 45.6 ± 0.6 kcal/mol   reaction energy -7.1 ± 0.7 kcal/mol
  C=NC=S.CC(=S)C=N   barrier 50.1 ± 0.7 kcal/mol   reaction energy 14.1 ± 0.6 kcal/mol
  CN(C=S)SC1(C)C=N1   barrier 66.2 ± 0.6 kcal/mol   reaction energy 17.5 ± 0.6 kcal/mol
C=C(OC(C)=O)C(C)C
  CC(=O)CC(=O)C(C)C   barrier 51.8 ± 0.4 kcal/mol   reaction energy -4.4 ± 0.4 kcal/mol
  C#CC(C)C.CC(=O)O   barrier 56.0 ± 0.4 kcal/mol   reaction energy 26.7 ± 0.4 kcal/mol
  C=C=C(C)C.CC(=O)O   barrier 61.7 ± 0.4 kcal/mol   reaction energy 24.4 ± 0.4 kcal/mol
  C=C(O)C(C)C.C=C=O   barrier 72.5 ± 0.4 kcal/mol   reaction energy 34.0 ± 0.4 kcal/mol
  CC(C)=C1COC(C)O1   barrier 85.4 ± 0.4 kcal/mol   reaction energy 13.3 ± 0.4 kcal/mol